Computed reactions, easiest found (gas phase, no zero-point energy; relative to the pair in contact; products in contact; from a machine-learned potential)

{
 "reactant": "CC#[O+].FC1CO1",
 "reactions_kcal_mol": [
  {
   "product": "CC1=[O+]C(F)CO1",
   "barrier": 12,
   "reaction_energy": -41,
   "error": 1
  },
  {
   "product": "CC(=O)OC[CH+]F",
   "barrier": 15,
   "reaction_energy": 7,
   "error": 1
  },
  {
   "product": "C1=[O+]C1.CC(=O)F",
   "barrier": 21,
   "reaction_energy": 16,
   "error": 1,
   "type": "halogen transfer"
  },
  {
   "product": "CC1=[O+]CC(F)O1",
   "barrier": 24,
   "reaction_energy": -41,
   "error": 1
  }
 ]
}

---

{
 "reactant": "BrC1CO1.O=[N+]=O",
 "reactions_kcal_mol": [
  {
   "product": "O=[N+]1OCC(Br)O1",
   "barrier": 21,
   "reaction_energy": -14,
   "error": 1
  }
 ]
}

---

{
 "reactant": "CC(=O)CC1CO1.[C-]#N",
 "reactions_kcal_mol": [
  {
   "product": "C#N.C/C([O-])=C/C1CO1",
   "barrier": 13,
   "reaction_energy": 0,
   "error": 1,
   "type": "hydrogen transfer between molecules"
  },
  {
   "product": "C=CCC(C)=O.N#C[O-]",
   "barrier": 49,
   "reaction_energy": -42,
   "error": 1
  },
  {
   "product": "CC(=O)CC([O-])CC#N",
   "barrier": 52,
   "reaction_energy": -26,
   "error": 1
  }
 ]
}

---

{
 "reactant": "[Br-].c1coc(C2CO2)c1",
 "reactions_kcal_mol": [
  {
   "product": "[O-]C(CBr)c1ccco1",
   "barrier": 22,
   "reaction_energy": 19,
   "error": 1
  },
  {
   "product": "[O-]CC(Br)c1ccco1",
   "barrier": 24,
   "reaction_energy": 23,
   "error": 1
  },
  {
   "product": "[O-]/C(=C\\C=C\\Br)C1CO1",
   "barrier": 52,
   "reaction_energy": 32,
   "error": 1
  },
  {
   "product": "[O-]/C=C\\C=C(\\Br)C1CO1",
   "barrier": 60,
   "reaction_energy": 34,
   "error": 1
  },
  {
   "product": "C=Cc1ccco1.[O-]Br",
   "barrier": 61,
   "reaction_energy": 49,
   "error": 1
  },
  {
   "product": "BrOC[CH-]c1ccco1",
   "barrier": 64,
   "reaction_energy": 62,
   "error": 1
  },
  {
   "product": "CC(=O)c1ccco1.[Br-]",
   "barrier": 65,
   "reaction_energy": -33,
   "error": 2
  },
  {
   "product": "[O-]/C=C\\C=C(/Br)C1CO1",
   "barrier": 74,
   "reaction_energy": 32,
   "error": 1
  }
 ]
}